Loss of hydrogen chloride: 13 computed examples (gas phase, no zero-point energy; closed-shell steps only)

(barrier; kcal/mol)
- OCC(Br)CCl → C=C(Br)CO.Cl: 68.3 ± 0.4
- CC1=CNCC(N)(Cl)S1 → CC1=CNCC(=N)S1.Cl: 15.6 ± 0.6
- C[C@@H](S)O[C@@]1(Cl)CCSN1 → CC(S)OC1=NSCC1.Cl: 16.4 ± 0.7
- O=C=C=C1C[C@@H](Cl)[C@@H]1Br → Cl.O=C=C=C1CC=C1Br: 63.6 ± 0.6
- CC(C)=C(Cl)PO → CC(C)=C=PO.Cl: 58.7 ± 0.6
- O=C1CC(Br)=C(S)C1(O)Cl → Cl.O=C1C=C(Br)C(S)=C1O: 36.3 ± 0.7
- CSC(=O)C(=O)C(C)(C)Cl → C=C(C)C(=O)C(=O)SC.Cl: 54.4 ± 0.7
- C/C=C/CC(N)(Cl)C=S → C/C=C/CC(N)=C=S.Cl: 38.3 ± 0.6
- CC/C(=C/CCl)CNCCl → C=C/C(=C\NCCl)CC.Cl: 50.4 ± 0.7
- C=C(C)/C([SiH3])=N/C(N)(N)Cl → C=C(C)/C([SiH3])=N/C(=N)N.Cl: 56.9 ± 0.7
- CC/C(=C/CCl)CNCCl → C=C/C(=C/NCCl)CC.Cl: 46.3 ± 0.7
- NNC(Cl)C(=O)CS → Cl.N/N=C\C(=O)CS: 23.1 ± 0.6
- OCC(Cl)Br → Cl.O=CCBr: 62.6 ± 0.3